Calculated reactions, lowest barriers found (electronic energies, gas phase; relative to separate molecules; products apart, ions in contact; closed-shell steps only; machine-learned potential)

Start: C/C=C(\CCP)OC
→ C=C(CC)OC.C=P: reaction energy 24 ± 1 kcal/mol   barrier 45 ± 1 kcal/mol
→ CO[C@@H]1CCP[C@@H]1C: reaction energy -17 ± 1 kcal/mol   barrier 91 ± 1 kcal/mol

* * *

Start: CCNC(O)C(C)=O
→ CC(=O)C=O.CCN: reaction energy 20 ± 1 kcal/mol   barrier 38 ± 1 kcal/mol
→ CCN[C@@H]1O[C@]1(C)O: reaction energy 18 ± 1 kcal/mol   barrier 52 ± 1 kcal/mol
→ CC/N=C/C(C)=O.O: reaction energy 12 ± 1 kcal/mol   barrier 60 ± 1 kcal/mol  (loss of water)
→ CC/N=C\C(C)=O.O: reaction energy 18 ± 1 kcal/mol   barrier 64 ± 1 kcal/mol  (loss of water)
→ CCN1[C@@H](O)[C@]1(C)O: reaction energy 25 ± 1 kcal/mol   barrier 67 ± 1 kcal/mol
→ C/C(O)=C\O.CC=N: reaction energy 32 ± 1 kcal/mol   barrier 67 ± 1 kcal/mol
→ C.CCNC=O.[C-]#[O+]: reaction energy 2 ± 1 kcal/mol   barrier 72 ± 1 kcal/mol

* * *

Start: C=C(O)N1CO1.C[C@@]1(F)N[C@H]1Br
→ C=C(O)[NH+]1CO1.CC1(F)C=N1.[Br-]: reaction energy 12 ± 1 kcal/mol   barrier 18 ± 1 kcal/mol  (loss of bromide)

* * *

Start: CC1=CC(Cl)CC1=O
→ CC1=CC=CC1=O.Cl: reaction energy 24 ± 1 kcal/mol   barrier 54 ± 1 kcal/mol  (loss of hydrogen chloride)
→ C=C1C=CCC1=O.Cl: reaction energy 21 ± 1 kcal/mol   barrier 60 ± 1 kcal/mol  (loss of hydrogen chloride)
→ CC1=CC(Cl)C=C1O: reaction energy 15 ± 1 kcal/mol   barrier 77 ± 1 kcal/mol  ([1,3] hydrogen shift)
→ C/C=C/C(Cl)C=C=O: reaction energy 30 ± 1 kcal/mol   barrier 85 ± 1 kcal/mol
→ CC1=C(O)CC(Cl)=C1: reaction energy 15 ± 1 kcal/mol   barrier 96 ± 1 kcal/mol  ([1,5] hydrogen shift)
→ CC(=C=O)/C=C(\C)Cl: reaction energy 27 ± 1 kcal/mol   barrier 103 ± 1 kcal/mol

* * *

Start: C=COC(CC)OOC=O
→ C=COC(=O)CC.O=CO: reaction energy -72 ± 1 kcal/mol   barrier 39 ± 1 kcal/mol  (loss of formic acid)
→ CC[C@@H]1OC[C@H](OC=O)O1: reaction energy -73 ± 1 kcal/mol   barrier 40 ± 2 kcal/mol
→ C=COC(OC=O)OCC: reaction energy -53 ± 1 kcal/mol   barrier 42 ± 1 kcal/mol

* * *

Start: CCC(C)(CC)NOC
→ C.CCC(CC)=NOC: reaction energy 5 ± 1 kcal/mol   barrier 97 ± 1 kcal/mol  (loss of methane)
→ CCC(CC)(CC)NO: reaction energy -7 ± 1 kcal/mol   barrier 114 ± 2 kcal/mol

* * *

Start: CC1(C)NNCNC12CN2N
→ [CH2-]/[N+](N)=C1\NCNNC1(C)C: reaction energy 27 ± 1 kcal/mol   barrier 46 ± 1 kcal/mol  (ring opening)
→ CN(N)C1=NCNNC1(C)C: reaction energy -16 ± 1 kcal/mol   barrier 57 ± 1 kcal/mol
→ C=C(C)C1(NCNN)CN1N: reaction energy 21 ± 1 kcal/mol   barrier 75 ± 1 kcal/mol

* * *

Start: C=C(Cl)C(O)NC
→ C=C(Cl)C=O.CN: reaction energy 14 ± 1 kcal/mol   barrier 37 ± 1 kcal/mol  (loss of methylamine)
→ C=C(Cl)/C=N/C.O: reaction energy 10 ± 1 kcal/mol   barrier 54 ± 1 kcal/mol  (loss of water)
→ CN[C@@H]1C[C@]1(O)Cl: reaction energy 12 ± 1 kcal/mol   barrier 62 ± 1 kcal/mol
→ C=CCl.CNC=O: reaction energy 0 ± 1 kcal/mol   barrier 64 ± 1 kcal/mol
→ C#CC(O)NC.Cl: reaction energy 34 ± 1 kcal/mol   barrier 72 ± 1 kcal/mol  (loss of hydrogen chloride)
→ CN1[C@@H](O)[C@]1(C)Cl: reaction energy 8 ± 1 kcal/mol   barrier 72 ± 1 kcal/mol

* * *

Start: CCSC(N)/C(C=O)=N\C
→ C=N/C(C=O)=C\N.CCS: reaction energy 12 ± 1 kcal/mol   barrier 45 ± 1 kcal/mol
→ CCSC(N)[C]NC.[C-]#[O+]: reaction energy 36 ± 1 kcal/mol   barrier 58 ± 1 kcal/mol  (loss of carbon monoxide)

* * *

Start: CCC(=O)OCCCl
→ C=CCl.CCC(=O)O: reaction energy 16 ± 1 kcal/mol   barrier 55 ± 1 kcal/mol
→ C=COC(=O)CC.Cl: reaction energy 18 ± 1 kcal/mol   barrier 67 ± 1 kcal/mol  (loss of hydrogen chloride)
→ C/C=C(/O)OCCCl: reaction energy 28 ± 1 kcal/mol   barrier 75 ± 1 kcal/mol  ([1,3] hydrogen shift)
→ CC=C=O.OCCCl: reaction energy 40 ± 1 kcal/mol   barrier 77 ± 1 kcal/mol
→ OC1(OCCCl)CC1: reaction energy 38 ± 1 kcal/mol   barrier 92 ± 1 kcal/mol
→ CC[C]O.O=CCCl: reaction energy 84 ± 1 kcal/mol   barrier 105 ± 1 kcal/mol

* * *

Start: C/C(Cl)=C\CF.C/C=C/CF
→ C[C@@H](Cl)[C@@H](CF)[C@@H](C)/C=C/F: reaction energy -24 ± 1 kcal/mol   barrier 37 ± 1 kcal/mol  (addition)
→ C=C[C@@H](CF)[C@@H](CF)[C@H](C)Cl: reaction energy -21 ± 1 kcal/mol   barrier 37 ± 1 kcal/mol  (addition)

* * *

Start: C#CC(Cl)CO.OCC1C=NC1
→ C=C([C@@H](Cl)CO)[C@@H]1N=C[C@H]1CO: reaction energy -42 ± 1 kcal/mol   barrier 35 ± 1 kcal/mol  (addition)
→ C=C([C@H](Cl)CO)[C@@H]1N=C[C@H]1CO: reaction energy -41 ± 1 kcal/mol   barrier 38 ± 1 kcal/mol  (addition)
→ OCC1=CN(/C=C/C(Cl)CO)C1: reaction energy -33 ± 1 kcal/mol   barrier 41 ± 1 kcal/mol  (addition)
→ OC[C@@H](Cl)/C=C/OC[C@H]1C=NC1: reaction energy -34 ± 1 kcal/mol   barrier 51 ± 1 kcal/mol  (addition)